Computed reactant, transition state and product (gas phase, electronic energies; from a machine-learned potential, ±0.7 kcal/mol)

CCC1(CC)S/C1=C(/C)[SiH3] → C=C([SiH3])C(=S)C(CC)CC

Start (Å)
C 0.70 1.39 2.56
C -0.14 1.12 1.32
C 0.38 0.03 0.40
C 1.71 0.23 -0.31
C 2.95 -0.10 0.51
S 0.05 -1.72 0.99
C -0.63 -0.76 -0.29
C -1.52 -0.77 -1.28
C -1.70 0.46 -2.14
Si -2.55 -2.29 -1.61
H 0.89 0.46 3.10
H 0.17 2.06 3.23
H 1.66 1.84 2.31
H -1.15 0.84 1.62
H -0.22 2.03 0.72
H 1.74 1.28 -0.63
H 1.71 -0.38 -1.21
H 2.90 -1.13 0.85
H 3.05 0.54 1.39
H 3.84 0.02 -0.10
H -1.02 1.25 -1.83
H -1.50 0.23 -3.19
H -2.72 0.84 -2.08
H -3.99 -1.95 -1.53
H -2.29 -2.80 -2.97
H -2.23 -3.33 -0.62

Saddle point (Å), 56 kcal/mol above the start
C 0.56 1.80 2.23
C -0.30 1.65 0.97
C 0.06 0.53 0.03
C 1.49 0.46 -0.49
C 2.45 -0.32 0.41
S -0.54 -1.61 1.59
C -0.66 -0.78 0.15
C -1.34 -1.08 -1.04
C -1.48 0.11 -1.84
Si -1.92 -2.79 -1.45
H 0.54 0.88 2.81
H 0.17 2.61 2.84
H 1.59 2.03 1.98
H -1.34 1.53 1.26
H -0.22 2.58 0.39
H 1.85 1.48 -0.64
H 1.47 -0.04 -1.47
H 2.12 -1.35 0.53
H 2.54 0.12 1.40
H 3.44 -0.32 -0.06
H -0.52 0.77 -1.23
H -1.45 0.03 -2.93
H -2.19 0.86 -1.51
H -3.04 -3.17 -0.57
H -2.39 -2.79 -2.85
H -0.83 -3.78 -1.30

Product (Å), 0 kcal/mol from the start
C 0.92 1.50 2.34
C -0.20 1.80 1.35
C -0.23 0.98 0.05
C 1.15 0.87 -0.64
C 2.00 -0.32 -0.21
S -1.20 -1.13 1.57
C -0.88 -0.38 0.15
C -1.25 -1.08 -1.09
C -1.39 -0.44 -2.27
Si -1.61 -2.92 -1.00
H 0.88 0.47 2.69
H 0.83 2.15 3.21
H 1.90 1.68 1.90
H -1.16 1.69 1.85
H -0.11 2.85 1.05
H 1.68 1.80 -0.45
H 1.00 0.81 -1.72
H 1.54 -1.26 -0.51
H 2.14 -0.36 0.87
H 2.98 -0.27 -0.68
H -0.87 1.56 -0.63
H -1.68 -0.98 -3.16
H -1.25 0.62 -2.38
H -2.88 -3.22 -0.32
H -1.72 -3.37 -2.40
H -0.50 -3.65 -0.35

Changing bonds at start, saddle and product (Å; atoms numbered as listed): C3-S6 1.87, 2.72, 2.78; C9-H21 1.09, 1.32, 2.63; C3-H21 2.90, 1.41, 1.09


C=C1CC2=C(C)SCOC12S → C=C1CC(C(C)=S)=C1S.C=O (retro-[4+2] cycloaddition)

Start (Å)
C 2.95 0.63 -0.34
C 1.73 0.55 0.17
C 1.09 -0.17 1.35
C -0.20 -0.10 0.53
C -1.19 -0.93 0.23
C -1.56 -2.14 1.02
S -2.10 -0.72 -1.27
C -1.22 0.70 -2.02
O 0.16 0.74 -1.75
C 0.38 0.95 -0.39
S -0.01 2.66 0.17
H 3.13 1.13 -1.28
H 3.80 0.19 0.18
H 1.47 -1.17 1.56
H 1.07 0.42 2.26
H -2.56 -2.03 1.46
H -1.58 -3.03 0.39
H -0.85 -2.29 1.83
H -1.69 1.62 -1.70
H -1.34 0.58 -3.09
H -1.29 2.43 0.48

Saddle point (Å), 29 kcal/mol above the start
C 2.91 1.32 0.15
C 1.73 0.75 0.37
C 1.22 -0.49 1.11
C -0.16 -0.07 0.60
C -1.37 -0.70 0.47
C -1.62 -2.01 1.15
S -2.47 -0.10 -0.67
C -0.91 0.28 -2.32
O 0.26 0.15 -1.86
C 0.36 1.08 -0.07
S -0.28 2.66 -0.36
H 2.99 2.22 -0.45
H 3.82 0.90 0.55
H 1.59 -1.44 0.74
H 1.35 -0.43 2.19
H -2.65 -2.07 1.50
H -1.47 -2.83 0.45
H -0.95 -2.15 2.00
H -1.30 1.27 -2.57
H -1.32 -0.56 -2.88
H -1.56 2.25 -0.34

Product (Å), +11 kcal/mol from the start
C 2.74 1.86 0.49
C 1.60 1.17 0.54
C 1.20 -0.25 0.97
C -0.21 0.20 0.58
C -1.46 -0.49 0.54
C -1.43 -1.92 0.99
S -2.85 0.22 -0.00
C -0.64 -0.82 -2.55
O 0.07 -1.67 -2.08
C 0.21 1.45 0.20
S -0.53 2.85 -0.46
H 2.75 2.89 0.13
H 3.67 1.42 0.80
H 1.62 -1.04 0.35
H 1.36 -0.47 2.02
H -2.43 -2.34 1.02
H -0.82 -2.49 0.28
H -0.95 -2.01 1.97
H -0.43 0.25 -2.42
H -1.53 -1.08 -3.14
H -1.76 2.29 -0.46

Changing bonds at start, saddle and product (Å; atoms numbered as listed): S7-C8 1.84, 2.30, 3.53; O9-C10 1.40, 2.02, 3.87


C=C(O)/C(=N\SC)NC → C=C(O)/C(=N\C)NSC ([1,3] hydrogen shift)

Start (Å)
C -1.16 1.40 -0.33
C -0.08 0.89 0.26
O 0.50 1.52 1.31
C 0.53 -0.39 -0.21
N 1.00 -1.36 0.52
S 0.84 -1.30 2.22
C -0.95 -1.42 2.45
N 0.56 -0.59 -1.56
C 0.80 0.47 -2.54
H -1.61 2.30 0.06
H -1.59 0.92 -1.20
H 0.91 0.85 1.89
H -1.31 -2.31 1.96
H -1.10 -1.51 3.53
H -1.46 -0.54 2.08
H 0.94 -1.49 -1.78
H -0.10 0.73 -3.09
H 1.18 1.36 -2.06
H 1.55 0.12 -3.25

Saddle point (Å), 38 kcal/mol above the start
C -0.66 2.11 -0.35
C 0.11 1.27 0.35
O 0.59 1.64 1.56
C 0.50 -0.06 -0.16
N 1.07 -1.07 0.54
S 0.79 -1.37 2.18
C -0.93 -1.90 2.21
N 0.43 -0.53 -1.39
C 0.39 0.21 -2.63
H -0.93 3.07 0.07
H -1.04 1.84 -1.32
H 0.81 0.84 2.07
H -1.05 -2.79 1.61
H -1.17 -2.12 3.25
H -1.59 -1.11 1.86
H 0.98 -1.55 -0.72
H -0.64 0.34 -2.97
H 0.85 1.19 -2.54
H 0.92 -0.36 -3.39

Product (Å), -1 kcal/mol from the start
C -0.61 1.96 0.16
C 0.46 1.19 0.38
O 1.48 1.63 1.18
C 0.64 -0.16 -0.21
N 1.15 -1.10 0.71
S 0.32 -1.33 2.18
C -1.31 -1.84 1.63
N 0.49 -0.54 -1.41
C 0.17 0.40 -2.47
H -0.69 2.93 0.63
H -1.40 1.61 -0.48
H 2.05 0.87 1.36
H -1.26 -2.77 1.06
H -1.90 -2.00 2.53
H -1.78 -1.06 1.04
H 1.37 -1.97 0.23
H -0.87 0.26 -2.77
H 0.33 1.44 -2.20
H 0.79 0.15 -3.33

Bond lengths, start to saddle to product (Å; atoms in order): N8-H16 1.01, 1.34, 2.34; N5-H16 2.31, 1.35, 1.01